Calculated reaction energies (gas phase, no zero-point energy; reactants and products apart; closed-shell steps only)

product, reaction energy (eV)

From C1ON2COC1C2
C1N[C@@H]2OC[C@H]1O2	-1.60 ± 0.02
OCN1CC=CO1	0.08 ± 0.02
[O-]CC1C=NC[OH+]1	1.94 ± 0.02
C1CN2COC1O2	-0.39 ± 0.02

From B[C@@H](OC)[C@H]1CO[C@@H]1C
C[BH2-]/[O+]=C\[C@H]1CO[C@@H]1C	-0.64 ± 0.03
B[C@@H](OC)C(=C)[C@@H](C)O	-0.55 ± 0.03

From CC/C=C(\N(C)N)P(C)N
C=N/C(=C\CC)P(C)N.N	-0.64 ± 0.03  (loss of ammonia)

From C=C(C)C1=CCCC1F
C=C(C)C1=CCC=C1.F	0.46 ± 0.03  (loss of hydrogen fluoride)
C=C[C@@]1(C(=C)C)C[C@H]1F	1.47 ± 0.03  ([1,3] shift of a group)
CC(C)=C1C=CCC1F	-0.01 ± 0.03  ([1,5] hydrogen shift)

From C1=C2CN2OC1.Cc1co[nH][nH]o1
C=C1ONNO[C@@H]1[C@]12CCON1C2	-2.16 ± 0.04  (addition)

From CC(=S)C(=C=CN)ON
CC(=S)C#CC=N.NO	0.71 ± 0.03
CC1(S)C(C=N)=C1ON	0.79 ± 0.03
CC(=S)C#CCN.N=O	1.27 ± 0.03
CC(=S)C(=O)C#CN.N	-1.34 ± 0.03  (loss of ammonia)

From C=C(C)OC(N)COC
CC(C)=O.COCC=N	0.27 ± 0.03  (loss of acetone)
C=C(C)O.COCC=N	0.75 ± 0.03
COCC(N)CC(C)=O	-0.66 ± 0.03  ([1,3] shift of a group)

From C/C(O)=C1\CO1.C=CSCS
CC(=O)[C@@]1([C@@H](C)SCS)CO1	-2.13 ± 0.03  (addition)

From O[C@@H]1[C@H](S)[C@@H]1Cl
Cl.O=C/C=C\S	-0.39 ± 0.02  (loss of hydrogen chloride)
Cl.O/C=C\C=S	-0.47 ± 0.02  (loss of hydrogen chloride)

From CC1CCS[O+]1[BH2-]C(N)=C(Cl)Cl
CC(CCS)OBC(N)=C(Cl)Cl	-2.11 ± 0.04
CCCCSOBC(N)=C(Cl)Cl	-1.31 ± 0.04

From CC(CO)C(=S)C(=O)Cl
CC1COC(=O)C1=S.Cl	-0.21 ± 0.03  (loss of hydrogen chloride)
C[C@@H]1CO[C@@](O)(Cl)C1=S	-0.22 ± 0.03
C[C@@H]1CO[C@]1(S)C(=O)Cl	0.33 ± 0.03
C[C@@H]1CO[C@](O)(Cl)C1=S	-0.25 ± 0.03
C=C(C)C(=S)C(=O)Cl.O	0.31 ± 0.03  (loss of water)
CC1COS/C1=C(\O)Cl	0.67 ± 0.03

From C=NC1(C)CS1.CC[C@@H]1C[C@H]1S
CC[C@@H]1C[C@H]1SCN[C@@]1(C)CS1	-0.84 ± 0.04  (addition)